Isomers, calculated energies in kcal/mol (gas phase, no zero-point energy; best shapes found; ±0.6 kcal/mol)

CC1=NNCC(=S)C=N1  0.0
CC1=NC2C(=S)CNN12  14.7
CC1=N[C@@H]2N1N1C[C@]21S  54.0